Calculated reaction energies (gas phase, electronic energies; reactants and products apart; closed-shell steps only; machine-learned potential, ±0.03 eV)

reactant: C[C:2](NCF)=[CH2:1].C[C:3]1=P2(C#N)C1[NH:4]2
product: C[CH:2](NCF)[CH2:1][C:3]1(C)C2P1(C#N)=[N:4]2
bonds: broken N4-H5; formed C1-C3, C2-H5
reaction energy: -0.81 eV

reactant: CC(=[CH2:1])[NH:2]CF.C[C:3]1=[P:5]2(C#N)N[CH:4]12
product: C/C([CH2:1][C:3]1(C)[CH2:4]N[P:5]1C#N)=[N:2]/CF
bonds: broken N2-H6, C4-P5; formed C1-C3, H6-C4
reaction energy: -0.96 eV

* * *

reactant: O=[C:1]=C(C(F)=[S:2])C(F)F
product: O=[C:1]1C(C(F)F)=C(F)[S:2]1
bonds: formed C1-S2
reaction energy: 0.35 eV

reactant: O=[C:1]=C(C(F)F)[C:2](=S)[F:3]
product: O=[C:1](C(C(F)F)=[C:2]=S)[F:3]
bonds: broken C2-F3; formed C1-F3
reaction energy: -0.29 eV

reactant: O=[C:1]=C(C(F)=S)[CH:2](F)[F:3]
product: O=[C:1](/C(C(F)=S)=[CH:2]/F)[F:3]
bonds: broken C2-F3; formed C1-F3
reaction energy: -0.08 eV

reactant: O=[C:1]=C(C(F)=[S:2])[CH:3](F)[F:4]
product: O=[C:1](C1=C(F)[S:2][CH:3]1F)[F:4]
bonds: broken C3-F4; formed C1-F4, S2-C3
reaction energy: 0.08 eV

reactant: O=[C:1]=C(C(F)=S)[CH:2](F)F
product: O=[CH:1]C(C(F)=S)=[C:2](F)F
bonds: broken C2-H3; formed C1-H3
reaction energy: 0.48 eV

reactant: O=C=[C:1](C(F)=[S:2])[CH:3](F)F
product: O=C=[C:1]=C(F)[S:2][CH:3](F)F
bonds: broken C1-C3; formed S2-C3
reaction energy: 1.18 eV

* * *

reactant: C/C(=[N:1]/C)[CH2:2][CH2:3][CH2:4]Cl
product: CC([NH:1]C)=[CH2:2].Cl[CH:4]=[CH2:3]
bonds: broken C2-C3, C4-H5; formed N1-H5
reaction energy: 1.17 eV

reactant: C/C(=N/[CH3:1])[CH2:2][CH2:3]CCl
product: CC(N=[CH2:1])=[CH2:2].ClC[CH3:3]
bonds: broken C1-H4, C2-C3; formed C3-H4
reaction energy: 0.99 eV

reactant: C/N=[C:1](/[CH3:2])[CH2:3]CCCl
product: CN=[C:1]=[CH2:2].ClCC[CH3:3]
bonds: broken C1-C3, C2-H4; formed C3-H4
reaction energy: 1.32 eV

* * *

reactant: CNC[CH:1]1C(C)=C[O:2]1
product: CNC/[CH:1]=C(\C)C=[O:2]
bonds: broken C1-O2
reaction energy: -1.14 eV

reactant: CNC[CH:1]1C(C)=C[O:2]1
product: CNC/[CH:1]=C(/C)C=[O:2]
bonds: broken C1-O2
reaction energy: -0.99 eV